Isomers, calculated energies in kcal/mol (gas phase, no zero-point energy; best shapes found; ±0.7 kcal/mol)

C[S+]1CC(N)(C#N)/C1=C/[O-] < C=C1O[S+]([CH2-])CC1(N)C#N < C=C1NC1(C#N)CS(C)=O < C#CC(N)(C#N)CS(C)=O < C#CC1(N)C[S+]([CH2-])OC1=N < [CH2-][S+](C)OC=C=C(N)C#N < C#CC(N)(C#N)[CH-][S+](C)O
0, 1, 8, 9, 23, 31, 34

SC1CCCSC1 ≈ SCC1CCCS1 < SCC1CCSC1 < CCCSCC=S < C=CCC(S)CS
0, 0, 1, 18, 20